Lowest calculated barriers found (gas phase, electronic energies; relative to separate molecules)

{"reactant": "C=CC=C.[SiH3]/C=C\\CCl", "reactions_ev": [{"product": "[SiH3][C@H]1CC=CC[C@H]1CCl", "barrier": 0.88, "reaction_energy": -1.87, "error": 0.03, "type": "[4+2] cycloaddition"}, {"product": "C=C[C@H](C)[C@@H]([SiH3])/C=C/Cl", "barrier": 1.62, "reaction_energy": -0.87, "error": 0.03, "type": "addition"}]}

* * *

{"reactant": "C=CC=C.C=CCCl", "reactions_ev": [{"product": "ClCC1CC=CCC1", "barrier": 0.94, "reaction_energy": -1.97, "error": 0.02, "type": "[4+2] cycloaddition"}, {"product": "C=CC(C)C/C=C\\Cl", "barrier": 1.54, "reaction_energy": -0.99, "error": 0.02, "type": "addition"}, {"product": "C=C=CCC(C)CCl", "barrier": 1.94, "reaction_energy": -0.56, "error": 0.03, "type": "addition"}]}

* * *

{"reactant": "C=C/C=C/OC.N/C=C\\CCl", "reactions_ev": [{"product": "CO[C@H]1C=CC[C@H](N)[C@@H]1CCl", "barrier": 1.24, "reaction_energy": -1.5, "error": 0.03, "type": "[4+2] cycloaddition"}]}

* * *

{"reactant": "C=C/C=C\\OC.ClC/C=C/Br", "reactions_ev": [{"product": "CO[C@H]1C=CC[C@H](Br)[C@H]1CCl", "barrier": 1.21, "reaction_energy": -2.0, "error": 0.03, "type": "[4+2] cycloaddition"}, {"product": "C=C[C@H](COC)[C@H](Br)/C=C/Cl", "barrier": 1.79, "reaction_energy": -0.86, "error": 0.03, "type": "addition"}]}

* * *

{"reactant": "C=C/C=C/OC.NC/C=C/CCl", "reactions_ev": [{"product": "CO[C@H]1C=CC[C@@H](CN)[C@@H]1CCl", "barrier": 1.21, "reaction_energy": -1.78, "error": 0.04, "type": "[4+2] cycloaddition"}, {"product": "C=C=C[C@H](OC)[C@H](CCl)CCN", "barrier": 2.0, "reaction_energy": -0.28, "error": 0.04, "type": "addition"}, {"product": "CO/C=C/CCNC/C=C/CCl", "barrier": 2.41, "reaction_energy": -0.56, "error": 0.04, "type": "addition"}]}

* * *

{"reactant": "C=C/C=C/OC.CO/C=C\\CCl", "reactions_ev": [{"product": "CO[C@H]1C=CC[C@H](OC)[C@@H]1CCl", "barrier": 1.11, "reaction_energy": -1.72, "error": 0.04, "type": "[4+2] cycloaddition"}, {"product": "C=C[C@H](COC)[C@H](/C=C/Cl)OC", "barrier": 2.1, "reaction_energy": -0.54, "error": 0.04, "type": "addition"}, {"product": "C/C=C\\C(CO/C=C\\CCl)OC", "barrier": 2.41, "reaction_energy": -0.85, "error": 0.09, "type": "addition"}]}